Calculated reaction path (gas phase, electronic energies; ±0.6 kcal/mol)

CCNC(=C=O)CC → CC=N.CCC#CO

19
reactant, positions in Å
C -0.8 -0.5 -2.7
C 0.1 -0.7 -1.6
N 0.1 0.4 -0.6
C 0.8 0.2 0.6
C 2.1 0.3 0.6
O 3.3 0.5 0.5
C 0.1 -0.2 1.8
C -0.8 0.9 2.4
H -1.8 -0.3 -2.4
H -0.5 0.4 -3.3
H -0.8 -1.3 -3.5
H -0.3 -1.6 -1.0
H 1.1 -1.0 -1.9
H 0.3 1.2 -1.1
H 0.8 -0.6 2.6
H -0.6 -1.1 1.6
H -1.4 0.6 3.2
H -0.2 1.7 2.7
H -1.5 1.3 1.6

19
transition state, 63.5 kcal/mol above the reactant
C -0.0 -0.1 -2.9
C -0.1 -0.8 -1.6
N -0.5 -0.2 -0.5
C 0.6 -0.3 1.0
C 1.8 -0.3 0.6
O 2.4 -0.6 -0.6
C -0.2 -0.1 2.2
C -1.0 1.1 2.3
H -1.0 -0.1 -3.4
H 0.3 0.9 -2.8
H 0.7 -0.6 -3.6
H -0.1 -1.9 -1.6
H 1.7 -0.8 -1.2
H -0.5 0.8 -0.6
H 0.5 -0.2 3.1
H -0.8 -1.0 2.3
H -1.6 1.2 3.2
H -0.4 2.0 2.2
H -1.8 1.1 1.5

19
product, 26.2 kcal/mol relative to the reactant
C -0.2 0.1 -4.4
C 0.3 -0.5 -3.1
N 0.5 0.1 -2.0
C 0.5 -0.7 2.3
C 0.9 -1.0 1.2
O 1.4 -1.4 0.1
C -0.1 -0.2 3.6
C -0.9 1.1 3.4
H -1.2 -0.3 -4.6
H -0.3 1.2 -4.3
H 0.4 -0.1 -5.2
H 0.4 -1.6 -3.1
H 1.1 -0.8 -0.7
H 0.4 1.1 -2.1
H 0.7 -0.1 4.3
H -0.7 -1.0 4.0
H -1.2 1.4 4.4
H -0.2 1.9 3.1
H -1.7 1.0 2.8

Bond lengths, start to saddle to product (Å; atoms in order): C2–H13 1.10, 1.85, 2.61; N3–C4 1.43, 1.84, 4.38; O6–H13 3.54, 1.00, 0.99